Lowest calculated barriers found (electronic energies, gas phase; products apart; from a machine-learned potential, ±0.4 kcal/mol)

reactant: CCC[C@H](O)[C@](C)(O)OC
product: CCCC(O)C(C)=O.CO
barrier: 45.4 kcal/mol
reaction energy: 12.3 kcal/mol